Computed reactions, easiest found (electronic energies, gas phase; reactants and products apart; closed-shell steps only)

C#CC1CO1.F

| product | barrier (eV) | reaction energy (eV) |
|---|---|---|
| C#CC(F)CO | 1.76 ± 0.02 | -1.08 ± 0.02 |
| C#CC(O)CF | 2.02 ± 0.02 | -1.05 ± 0.02 |
| C=C(F)C1CO1 | 2.11 ± 0.02 | -1.24 ± 0.02 |
| F/C=C/C1CO1 | 2.23 ± 0.02 | -1.16 ± 0.02 |


NO.O=CC1CO1

| product | barrier (eV) | reaction energy (eV) |
|---|---|---|
| ON[C@@H](O)[C@@H]1CO1 | 1.20 ± 0.02 | -0.78 ± 0.02 |
| O=CC(O)CNO | 2.17 ± 0.02 | -1.55 ± 0.02 |
| C1CO1.NOC=O | 2.90 ± 0.02 | -0.40 ± 0.02 |


COC#C/N=C1\NNS1

| product | barrier (eV) | reaction energy (eV) |
|---|---|---|
| COC#C/N=C(/[S-])[NH+]=N | 1.11 ± 0.09 | 0.19 ± 0.03 |
| COC=C=NC1=NNS1 | 1.42 ± 0.03 | -0.61 ± 0.03 |


O[C@@]12CS[C@@H]1C2

| product | barrier (eV) | reaction energy (eV) |
|---|---|---|
| C=C(O)CC=S | 1.70 ± 0.02 | -0.57 ± 0.02 |
| C=CC1(O)CS1 | 2.44 ± 0.02 | -0.53 ± 0.02 |
| OC1(CS)C=C1 | 2.69 ± 0.09 | 0.87 ± 0.02 |
| OC1(C=S)CC1 | 2.77 ± 0.02 | -0.31 ± 0.02 |
| O=C1CCSC1 | 2.83 ± 0.02 | -1.72 ± 0.02 |
| CC1SCC1=O | 2.95 ± 0.02 | -1.20 ± 0.02 |
| CSC1CC1=O | 3.76 ± 0.02 | 0.13 ± 0.02 |


COC(=O)[C@@H]1O[C@H]1C1CC1

| product | barrier (eV) | reaction energy (eV) |
|---|---|---|
| COC(=O)C(=O)CC1CC1 | 2.54 ± 0.09 | -0.83 ± 0.02 |
| COC(=O)CC(=O)C1CC1 | 2.57 ± 0.09 | -1.23 ± 0.02 |
| COC(=O)C(O)C=C1CC1 | 3.14 ± 0.02 | -0.04 ± 0.02 |
| CO/C(O)=C1\OC1C1CC1 | 3.32 ± 0.02 | 1.76 ± 0.02 |


OC1CSC=C1F

| product | barrier (eV) | reaction energy (eV) |
|---|---|---|
| Fc1ccsc1.O | 2.53 ± 0.02 | -0.32 ± 0.02 |
| OC1=C(F)[CH-][SH+]C1 | 2.68 ± 0.02 | 2.42 ± 0.02 |
| O[C@@H]1C[C@]1(F)C=S | 2.75 ± 0.09 | 1.00 ± 0.02 |
| OC1SCC=C1F | 2.85 ± 0.02 | -0.08 ± 0.02 |
| C/C(O)=C(/F)C=S | 3.09 ± 0.02 | 0.16 ± 0.02 |
| F[C@@]12CSC[C@@H]1O2 | 3.18 ± 0.02 | 0.23 ± 0.02 |
| C=C(O)C(F)C=S | 3.42 ± 0.02 | 0.65 ± 0.02 |


CC/C=C(\Br)SCC

| product | barrier (eV) | reaction energy (eV) |
|---|---|---|
| C=C.CCCC(=S)Br | 1.99 ± 0.03 | 0.96 ± 0.02 |
| C=C.CC/C=C(/S)Br | 3.18 ± 0.02 | 1.21 ± 0.02 |
| CCCC1(Br)CCS1 | 4.41 ± 0.02 | -0.16 ± 0.02 |


O=CCC1(Cl)N=C1Cl

| product | barrier (eV) | reaction energy (eV) |
|---|---|---|
| N#CC(Cl)(Cl)CC=O | 1.61 ± 0.09 | -1.19 ± 0.02 |
| O=CCC1=NC1(Cl)Cl | 1.72 ± 0.02 | 0.04 ± 0.02 |
| N=C(Cl)/C(Cl)=C\C=O | 2.07 ± 0.09 | -0.97 ± 0.03 |
| C=COC1(Cl)N=C1Cl | 2.31 ± 0.03 | 0.73 ± 0.02 |
| Cl[C@@]12C=CO[C@]1(Cl)N2 | 2.56 ± 0.03 | -0.32 ± 0.03 |